[R]C(C)Cl with dimethylborane: calculated barriers against R (electronic energies, gas phase; reactants and products apart; lowest routes found; machine-learned potential, ±0.02 eV)

R = fluoro: CBC.CC(F)Cl → C.CBC(C)(F)Cl

R,barrier / eV,reaction energy / eV
H,1.55,-0.12
fluoro,1.64,-0.14
difluoromethyl,1.73,-0.16
trifluoromethyl,1.81,-0.12
chloro,1.72,-0.14